Easiest reactions found, calculated (gas phase, no zero-point energy; reactants and products apart; closed-shell steps only)

Reactions of C[C@@H]1OCC(=O)[C@@H]1F
→ CC1(F)CC(=O)CO1: barrier 63.6 ± 0.6 kcal/mol, ΔE = -17.4 ± 0.6 kcal/mol
→ C=CC(F)C(=O)CO: barrier 67.5 ± 0.6 kcal/mol, ΔE = +7.0 ± 0.6 kcal/mol
→ C=COC/C(O)=C/F: barrier 72.4 ± 0.6 kcal/mol, ΔE = +28.2 ± 0.6 kcal/mol
→ C[C@@H]1OC=C(O)[C@@H]1F: barrier 78.4 ± 0.6 kcal/mol, ΔE = +6.1 ± 0.6 kcal/mol  ([1,3] hydrogen shift)
→ CCC(F)C(=O)C=O: barrier 81.3 ± 2.1 kcal/mol, ΔE = +1.2 ± 0.6 kcal/mol
→ CC1OCC(O)=C1F: barrier 87.9 ± 0.6 kcal/mol, ΔE = +10.1 ± 0.6 kcal/mol  ([1,3] hydrogen shift)

Reactions of C#CC(C)/N=N/C(C)=O
→ C#C/C(C)=N/NC(C)=O: barrier 62.6 ± 0.7 kcal/mol, ΔE = -19.5 ± 0.6 kcal/mol  ([1,3] hydrogen shift)
→ C#CC(C)/N=N/C(=C)O: barrier 71.5 ± 0.6 kcal/mol, ΔE = +6.3 ± 0.7 kcal/mol  ([1,3] hydrogen shift)

Reactions of CN1C=CC(C)(C=S)O1
→ C/N=C/C(C=S)C(C)=O: barrier 41.8 ± 2.1 kcal/mol, ΔE = -36.9 ± 0.7 kcal/mol
→ C/N=C\C(C=S)C(C)=O: barrier 52.8 ± 2.1 kcal/mol, ΔE = -34.0 ± 0.6 kcal/mol
→ C=N/C=C\C(C)(O)C=S: barrier 56.7 ± 0.6 kcal/mol, ΔE = -26.9 ± 0.6 kcal/mol
→ CC(=C=S)/C=C\N(C)O: barrier 70.7 ± 0.6 kcal/mol, ΔE = +11.1 ± 0.6 kcal/mol

Reactions of C=C1CC1(O)CC=N
→ C=C1CC1=O.C=CN: barrier 49.2 ± 0.6 kcal/mol, ΔE = +26.6 ± 0.6 kcal/mol
→ C=CNCC1=C(O)C1: barrier 58.9 ± 0.6 kcal/mol, ΔE = +19.7 ± 0.6 kcal/mol  ([3,3] sigmatropic shift)
→ N[C@@H]1CC2=C[C@]2(O)C1: barrier 63.8 ± 0.6 kcal/mol, ΔE = +13.1 ± 0.6 kcal/mol
→ C[C@@]12C[C@]1(O)CC=N2: barrier 71.7 ± 0.6 kcal/mol, ΔE = -29.1 ± 0.6 kcal/mol
→ C=C1CC1=O.CC=N: barrier 95.1 ± 0.6 kcal/mol, ΔE = +23.6 ± 0.6 kcal/mol

Reactions of CC(=O)/C(C)=C(/N=O)C(=O)Br
→ C=C(C(C)=O)/C(=N\O)C(=O)Br: barrier 16.5 ± 0.8 kcal/mol, ΔE = -17.7 ± 0.8 kcal/mol  ([1,5] hydrogen shift)

Reactions of CC=C=C1OCSC1[SiH3]
→ CC=C=C1C[SiH2]SCO1: barrier 63.5 ± 0.7 kcal/mol, ΔE = -23.6 ± 0.6 kcal/mol
→ CCC#COCSC=[SiH2]: barrier 64.7 ± 0.6 kcal/mol, ΔE = +45.8 ± 0.6 kcal/mol
→ C/C=C/C(=C\[SiH3])OC=S: barrier 67.6 ± 0.6 kcal/mol, ΔE = -11.7 ± 0.6 kcal/mol
→ CCC#CC([SiH3])SC=O: barrier 73.5 ± 0.6 kcal/mol, ΔE = -8.0 ± 0.6 kcal/mol
→ CC=C=C(OC)C([SiH3])=S: barrier 74.6 ± 2.1 kcal/mol, ΔE = +11.9 ± 0.6 kcal/mol

Reactions of C#C[C@@H](C(=C)C)[C@@H](C)OC
→ COC(C)C1=C(C)CC=C1: barrier 69.8 ± 0.4 kcal/mol, ΔE = -37.9 ± 0.4 kcal/mol

Reactions of C/C=C1/CC1=N.CON1CC1N
→ CC[C@@]1(N[C@@H]2CN2OC)CC1=N: barrier 56.2 ± 0.8 kcal/mol, ΔE = -24.1 ± 0.8 kcal/mol  (addition)